[R]NC(=S)NOC ([1,3] hydrogen shift): computed barriers against R (electronic energies, gas phase; closed-shell steps only; lowest routes found; ±0.5 kcal/mol)

R = silyl: CONC(=S)N[SiH3] → CON/C(S)=N\[SiH3]

| R | barrier relative to R = H (kcal/mol) | reaction energy (kcal/mol) |
|---|---|---|
| fluoro | -9.3 | 1.6 |
| acetoxy | -5.3 | 6.6 |
| difluoromethyl | -4.2 | 13.3 |
| H | 0.0 | 15.3 |
| silyl | 1.2 | 17.8 |
| methyl | 2.4 | 18.1 |
(R = H: 41.3 kcal/mol)